Calculated reaction energies (electronic energies, gas phase; closed-shell steps only; ±0.6 kcal/mol)

CS(=O)(=O)/C=C\CCl
- CS(=O)(=O)[C@H]1C[C@H]1Cl: energy change 5.5 kcal/mol